[R]CC=O with silane (addition): calculated barriers for 12 substituents R (gas phase, no zero-point energy; relative to separate molecules; lowest routes found; ±0.4 kcal/mol)

R = ethynyl: C#CCC=O.[SiH4] → C#CCCO[SiH3]

| R | barrier relative to R = H (kcal/mol) | reaction energy (kcal/mol) |
|---|---|---|
| chloro | -2.0 | -43.8 |
| 2-thienyl | -1.8 | -42.0 |
| ethynyl | -1.4 | -42.7 |
| hydroxy | -1.4 | -41.3 |
| acetyl | -0.9 | -43.5 |
| methyl | -0.7 | -40.4 |
| carboxy | -0.2 | -43.4 |
| H | 0.0 | -40.7 |
| bromo | 0.0 | -43.4 |
| allyl | +0.1 | -41.2 |
| formyl | +0.5 | -43.3 |
| difluoromethyl | +2.3 | -43.6 |
(R = H: 35.3 kcal/mol)